Computed reactant, transition state and product (electronic energies, gas phase; ±1.8 kJ/mol)

[BH3-]C(C#C)C=[OH+] → BC(C#C)CO ([1,3] hydrogen shift)

13
reactant, positions in Å
C 0.53 -0.50 0.34
C -0.07 -0.59 -0.88
O 0.67 -0.82 -1.97
C -0.25 -0.66 1.53
C -0.88 -0.83 2.55
H 1.60 -0.61 0.41
H -1.14 -0.62 -0.97
H 0.18 -0.56 -2.76
H -1.44 -0.96 3.44
B 0.38 1.38 -0.30
H -0.45 1.52 -1.16
H 1.50 1.51 -0.67
H 0.03 1.82 0.75

13
transition state, 3 kJ/mol above the reactant
C 0.55 -0.39 0.34
C -0.12 -0.43 -0.88
O 0.56 -0.82 -1.97
C -0.17 -0.65 1.55
C -0.76 -0.88 2.58
H 1.59 -0.66 0.31
H -1.20 -0.48 -0.90
H 0.08 -0.56 -2.77
H -1.28 -1.07 3.48
B 0.41 1.28 -0.23
H -0.26 1.30 -1.26
H 1.52 1.59 -0.54
H -0.25 1.85 0.59

13
product, -82 kJ/mol relative to the reactant
C 0.52 -0.29 0.13
C -0.34 -0.45 -1.11
O 0.48 -0.11 -2.21
C -0.25 -0.45 1.36
C -0.87 -0.42 2.40
H 1.35 -0.99 0.11
H -0.70 -1.48 -1.20
H -0.04 -0.17 -3.01
H -1.42 -0.44 3.31
B 0.96 1.20 0.43
H -1.21 0.21 -1.04
H 1.93 1.41 1.07
H 0.24 2.08 0.08

Changing bonds at start, saddle and product (Å; atoms numbered as listed): B10–H11 1.21, 1.23, 2.79; C2–H11 2.16, 1.78, 1.09